Computed reactions and barriers (gas phase, electronic energies; products apart; ±0.6 kcal/mol)

C/[CH:1]=C(\Br)[O:2][CH:3]1C(C(=O)Br)=[CH:4]1>>C[C@H:1](C(Br)=[O:2])[C@H:4]1C(C(=O)Br)=[CH:3]1
broken O2–C3; formed C1–C4
energy change -26 kcal/mol   barrier 20 kcal/mol

C/C=C(\Br)O[CH:1]1C=C1[C:2](=O)[Br:3]>>C/C=C(\Br)O[C:1]1=CC1=[C:2]=O.[BrH:3]
broken C1–H4, C2–Br3; formed Br3–H4
energy change 48 kcal/mol   barrier 59 kcal/mol

FC[Si:1]1([O:2][Br:3])CC[CH2:4]1>>FC[Si:1]1([Br:3])CC[CH2:4][O:2]1
broken Si1–C4, O2–Br3; formed Si1–Br3, O2–C4
energy change -75 kcal/mol   barrier 32 kcal/mol

BrO[Si:3]1([CH2:2][F:1])CC[CH2:4]1>>BrO[Si:3]1([F:1])CC[CH2:4][CH2:2]1
broken F1–C2, Si3–C4; formed F1–Si3, C2–C4
energy change -73 kcal/mol   barrier 46 kcal/mol

F[CH2:1][Si:2]1(OBr)CC[CH2:3]1>>F/[CH:1]=[Si:2](/CC[CH3:3])OBr
broken C1–H4, Si2–C3; formed C3–H4
energy change 32 kcal/mol   barrier 83 kcal/mol